Calculated reaction path (gas phase, electronic energies; from a machine-learned potential, ±0.5 kcal/mol)

C[C@@]1(O)N=C[C@@H]1N → C/C(O)=N/C=C/N (ring opening)

15
reactant, positions in Å
C 1.77 -0.04 0.23
C 0.31 0.27 0.33
O -0.20 0.10 1.63
N -0.05 1.61 -0.23
C -0.89 1.07 -1.05
C -0.68 -0.38 -0.70
N -1.83 -1.13 -0.26
H 2.35 0.63 0.87
H 2.13 0.08 -0.79
H 1.96 -1.07 0.55
H 0.22 0.77 2.19
H -1.51 1.59 -1.77
H -0.16 -0.93 -1.49
H -1.58 -2.10 -0.13
H -2.13 -0.77 0.64

15
transition state, 33.0 kcal/mol above the reactant
C 2.07 0.18 0.40
C 0.61 0.42 0.26
O -0.10 0.22 1.46
N 0.17 1.40 -0.61
C -1.01 0.90 -0.94
C -1.00 -0.51 -0.82
N -2.11 -1.24 -0.47
H 2.49 0.82 1.18
H 2.59 0.39 -0.53
H 2.26 -0.85 0.70
H 0.38 0.69 2.14
H -1.85 1.51 -1.26
H -0.23 -1.02 -1.37
H -2.02 -2.24 -0.52
H -2.56 -0.95 0.39

15
product, -9.5 kcal/mol relative to the reactant
C 2.46 0.86 0.55
C 1.01 0.51 0.45
O 0.45 0.00 1.59
N 0.35 0.68 -0.61
C -1.02 0.32 -0.63
C -1.45 -0.91 -0.94
N -2.79 -1.27 -1.17
H 2.62 1.62 1.31
H 2.80 1.24 -0.41
H 3.05 -0.02 0.81
H 1.12 -0.03 2.28
H -1.72 1.14 -0.49
H -0.73 -1.70 -1.12
H -3.02 -2.17 -0.78
H -3.44 -0.58 -0.82

Bond lengths, start to saddle to product (Å; atoms in order): C2-C6 1.57, 2.14, 3.16